Lowest calculated barriers found (gas phase, electronic energies; reactants and products apart; closed-shell steps only; from a machine-learned potential)

Reactions of CCCC(C)Br
1. Br.C/C=C/CC; activation energy 52.0 ± 0.5 kcal/mol   energy change 21.9 ± 0.5 kcal/mol
2. Br.C=CCCC; activation energy 52.3 ± 0.4 kcal/mol   energy change 24.0 ± 0.5 kcal/mol
3. CCC(C)CBr; activation energy 69.0 ± 0.5 kcal/mol   energy change 1.7 ± 0.4 kcal/mol
4. CCCCCBr; activation energy 69.5 ± 0.5 kcal/mol   energy change 2.6 ± 0.4 kcal/mol

* * *

Reactions of CS/C=C1\O/C(=C\F)C1(C)O
1. CS/C=C(\O/C=C\F)C(C)=O; activation energy 59.8 ± 0.8 kcal/mol   energy change -13.6 ± 0.8 kcal/mol

* * *

Reactions of C=C1OC[C@@H](C)N[C@@H]1Cl
1. C=C1C=NC(C)CO1.Cl; activation energy 18.0 ± 0.6 kcal/mol   energy change 11.2 ± 0.6 kcal/mol
2. C=C(C)NC(Cl)C(C)=O; activation energy 65.5 ± 0.6 kcal/mol   energy change -7.9 ± 0.6 kcal/mol
3. C[C@@H]1CCC(=O)[C@@H](Cl)N1; activation energy 79.3 ± 2.1 kcal/mol   energy change -21.7 ± 0.6 kcal/mol
4. C[C@@H]1CO[C@]2(C)[C@@H](Cl)N12; activation energy 80.8 ± 0.6 kcal/mol   energy change 12.1 ± 0.6 kcal/mol
5. C[C@@H]1CO[C@@]2(C)[C@@H](Cl)N12; activation energy 81.8 ± 0.6 kcal/mol   energy change 14.3 ± 0.6 kcal/mol
6. C#C[C@@H](Cl)N[C@H](C)CO; activation energy 84.8 ± 0.6 kcal/mol   energy change 31.3 ± 0.7 kcal/mol
7. C=C=C(Cl)NC(C)CO; activation energy 91.3 ± 0.6 kcal/mol   energy change 30.5 ± 0.6 kcal/mol

* * *

Reactions of CC(=O)Nc1ccc(Cl)cc1.c1cc[nH]c1
1. CC(=O)NC1=C[C@@H]2C(Cl)=C[C@H]1[C@@H]1C=CN[C@@H]12; activation energy 44.8 ± 1.1 kcal/mol   energy change 21.4 ± 1.1 kcal/mol
2. CC(=O)/N=C1\C=CC(Cl)=C[C@@H]1[C@@H]1CC=CN1; activation energy 51.8 ± 1.1 kcal/mol   energy change 33.3 ± 1.1 kcal/mol

* * *

Reactions of C=CNCC(C)(N)NCO
1. C=CNCC(C)(N)N.C=O; activation energy 41.2 ± 0.7 kcal/mol   energy change 15.1 ± 0.7 kcal/mol
2. C=CNCC(C)(N)N=C.O; activation energy 53.6 ± 0.7 kcal/mol   energy change 10.8 ± 0.7 kcal/mol
3. C=CNC/C(C)=N/CO.N; activation energy 60.7 ± 0.7 kcal/mol   energy change 11.9 ± 0.7 kcal/mol
4. C=CNCC(C)=N.NCO; activation energy 61.2 ± 0.7 kcal/mol   energy change 14.2 ± 0.7 kcal/mol
5. C.C=CNCC(=N)NCO; activation energy 91.6 ± 0.7 kcal/mol   energy change 3.5 ± 0.7 kcal/mol

* * *

Reactions of CCC(=S)CSC
1. C=C(S)CC.C=S; activation energy 40.2 ± 0.5 kcal/mol   energy change 30.8 ± 0.5 kcal/mol
2. C/C=C(\S)CSC; activation energy 65.0 ± 0.5 kcal/mol   energy change 3.1 ± 0.5 kcal/mol
3. C=C.CSCC=S; activation energy 73.3 ± 2.1 kcal/mol   energy change 30.6 ± 0.5 kcal/mol
4. CSCC1(S)CC1; activation energy 76.4 ± 2.1 kcal/mol   energy change 13.5 ± 0.5 kcal/mol